Dissociation, calculated barrier and reaction energy (gas phase, electronic energies; products in contact)

(barrier, reaction energy; kcal/mol)
NC1=C(O)C1Cl → [Cl-].[NH2+]=C1C=C1O: 12 ± 1, 5 ± 1
CC(C)/C(Br)=C\ON=C=C=S → CC(C)/C(Br)=C\[O-].N#CC#[S+]: 9 ± 2, -13 ± 2
COON(C=N)NCS → C[O-].N=C[N+](=O)NCS: 9 ± 1, 8 ± 1
CC(N)([O-])F → CC(N)=O.[F-]: 2 ± 1, -31 ± 1
CO/C=C(/CSN)CC(C)[SiH3] → C=C(/C=[O+]/C)CC(C)[SiH3].N[S-]: 47 ± 2, 47 ± 2